Calculated relative energies of isomers, kcal/mol (gas phase, no zero-point energy; best shapes found; ±0.6 kcal/mol)

| isomer | energy |
|---|---|
| CC1=C(Br)C(O)CC=C1P | 0.0 |
| C=C/C(P)=C(C)\C(Br)=C\O | 17.4 |
| C=C[C@]1(P)C(C)=C(Br)[C@@H]1O | 27.3 |
| CC(=C=CO)/C(P)=C\CBr | 35.5 |

| isomer | energy |
|---|---|
| CC1=C(N)CC(=O)C1 | 0.0 |
| CC1CC(=O)CC1=N | 1.1 |
| C=C(C)/C(N)=C\C=O | 18.4 |
| C=C1C[C@]2(O)C[C@]12N | 51.0 |